Isomers by computed energy, kcal/mol (electronic energies, gas phase; best shapes found)

| isomer | energy |
|---|---|
| O=C1CCCC1[N+](=O)[O-] | 0.0 |
| O=NOC1CCCC1=O | 1.2 ± 0.6 |
| O=C1CCC/C1=[N+](\[O-])O | 1.9 ± 0.6 |
| O=C1CCCC=[N+]([O-])O1 | 11.2 ± 0.6 |
| O=C1C=[N+]([O-])OCCC1 | 22.2 ± 0.6 |
| O=C=CCC/C=[N+](/[O-])O | 33.0 ± 0.6 |

| isomer | energy |
|---|---|
| N#C[C@@H]1CC[C@@H](CC(=O)O)C1=O | 0.0 |
| N#CC1=C(O)C(CC(=O)O)CC1 | 4.4 ± 0.8 |
| N#C[C@@H]1CC[C@H]2C=C(O)O[C@@]12O | 21.9 ± 0.8 |
| N#CC(=C=O)CCCCC(=O)O | 22.6 ± 0.8 |
| C=CC(CC(=O)O)/C(O)=C\C#N | 22.7 ± 0.8 |
| N#C[C@@H]1CC[C@@]1(C=O)CC(=O)O | 25.3 ± 0.8 |

| isomer | energy |
|---|---|
| C=CCNC(=O)NC | 0.0 |
| CNC1=NCCCO1 | 4.2 ± 0.6 |
| C/N=C1/NCCCO1 | 9.8 ± 0.6 |
| C=CC/N=C(\O)NC | 16.0 ± 0.6 |
| CN=C=NCCCO | 25.5 ± 0.6 |

| isomer | energy |
|---|---|
| C/[O+]=C(/C)CO | 0.0 |
| COC(C)C=[OH+] | 7.0 ± 0.2 |
| C=C(C[OH2+])OC | 16.9 ± 0.2 |
| CO/C(C)=C\[OH2+] | 19.1 ± 0.2 |

| isomer | energy |
|---|---|
| O=C1CCCC1c1ccco1 | 0.0 |
| OC1=C(c2ccco2)CCC1 | 2.1 ± 0.4 |
| OC1=CCCC1c1ccco1 | 10.1 ± 0.4 |
| O=C=CCCCc1ccco1 | 21.8 ± 0.4 |
| C=C=CC(=O)C1CCCC1=O | 24.2 ± 0.5 |
| C=CCC(=O)/C=C1\CC=CO1 | 28.4 ± 0.4 |
| O=CC=C=CC1CCCC1=O | 28.5 ± 0.5 |
| O=C1C[C@@H]2C[C@H]1[C@]21C=CCO1 | 30.9 ± 0.4 |
| C1=C[C@@H]2O[C@H]3CCCC3=C2O1 | 44.8 ± 0.4 |
| C1=C2O[C@@H]3CC=C(O3)[C@@H]2CC1 | 50.0 ± 0.4 |

| isomer | energy |
|---|---|
| FC(F)(F)OC1CCc2ccoc21 | 0.0 |
| O=C1[C@@H]2CC[C@H]1/C(=C/C(F)(F)F)O2 | 8.3 ± 0.9 |
| C#CC1=C(O)C(OC(F)(F)F)CC1 | 25.3 ± 0.9 |
| C#C[C@@H]1CC[C@H](OC(F)(F)F)C1=O | 26.7 ± 0.9 |